Calculated reactions and barriers (gas phase, no zero-point energy; products apart; ±3 kJ/mol)

O1C([NH2:1])=[C:2]2OC1[SiH2]2>>O1C(=[NH:1])[C@H:2]2O[C@@H]1[SiH2]2
broken N1–H3; formed C2–H3
ΔE = -151 kJ/mol   barrier 160 kJ/mol

O[CH2:4][CH2:3][CH2:2][N+]([B-](F)(F)F)=[CH2:1]>>F[B-](F)(F)[N+]([CH3:1])=[CH2:2].O[CH:4]=[CH2:3]
broken C2–C3, C4–H5; formed C1–H5
ΔE = +94 kJ/mol   barrier 186 kJ/mol

OCCC[N+](=[CH2:1])[B-:2](F)(F)[F:3]>>OCCCN([CH2:1][F:3])[B:2](F)F
broken B2–F3; formed C1–F3
ΔE = +80 kJ/mol   barrier 218 kJ/mol

C=[N+](C[CH2:1][CH2:2][OH:3])[B-](F)(F)F>>C=[N+](C[CH:1]=[CH2:2])[B-](F)(F)F.[OH2:3]
broken C1–H4, C2–O3; formed O3–H4
ΔE = +62 kJ/mol   barrier 293 kJ/mol

O[CH2:2]CC[N+](=[CH2:1])[B-:3](F)(F)[F:4]>>O[CH:2]1CCN([B:3](F)F)[CH2:1]1.[FH:4]
broken C2–H5, B3–F4; formed C1–C2, H5–F4
ΔE = +72 kJ/mol   barrier 300 kJ/mol

C=[N+:1]([B-](F)(F)F)[CH2:2][CH2:3]CO>>C=[NH+:1][B-](F)(F)F.OC[CH:3]=[CH2:2]
broken N1–C2, C3–H4; formed N1–H4
ΔE = +113 kJ/mol   barrier 346 kJ/mol

F[B-](F)(F)[N+:2](CCC[OH:3])=[CH2:1]>>F[B-](F)(F)[N+:2]1([CH3:1])CCC[O:3]1
broken O3–H4; formed C1–H4, N2–O3
ΔE = +99 kJ/mol   barrier 360 kJ/mol